Loss of ethylene, calculated (gas phase, no zero-point energy; closed-shell steps only; from a machine-learned potential, ±0.6 kcal/mol)

barrier in kcal/mol
[BH3-]O[N+](=O)C=C → BON=O.C=C: 34.0
CCSC(=N)OC → C=C.COC(N)=S: 49.8
CCN/C(Br)=C(\O)Cl → C=C.N=C(Br)C(O)Cl: 54.4
CCNC1=CC1 → C=C.N=C1CC1: 56.4
C=C[C@@]1(CC)C=CC[C@H]1O → C/C=C1\C=CCC1O.C=C: 57.2
CCC(C)(C)C(=O)Cl → C=C.CC(C)=C(O)Cl: 64.5
C=CC(Cl)(OC)OCC → C=C.C=CC(O)(Cl)OC: 68.2
CCOC1=CC(O)N1C → C=C.CN1C(O)=CC1O: 68.6
CCOC(N)(CF)NC → C=C.CNC(N)(O)CF: 71.6
C=C[C@@](N)(O)[C@@](C)(ON)SC → C=C.CSC(C)(ON)C(N)=O: 76.5
CCN1C(=O)CN2CC21Br → C=C.O=C1CN2CC2(Br)N1: 83.9
CCC(N)(CC)CC → C=C.CC[C-]([NH3+])CC: 89.5